[1,3] hydrogen shift, calculated barrier and reaction energy (gas phase, no zero-point energy; closed-shell steps only; machine-learned potential)

(barrier, reaction energy; kJ/mol)
NC[C@@H]1NC=C[C@H](S)N1 | NC[C@@H]1NC=C[C@H]([S-])[NH2+]1 | 133 ± 3 | +85 ± 3
NC(=O)C1C=C1C=O | N=C(O)C1C=C1C=O | 198 ± 2 | +52 ± 2
NC(=O)CSCCl | N=C(O)CSCCl | 202 ± 2 | +55 ± 2
CC/C(CON)=C(/N)S | CCC(CON)C(N)=S | 204 ± 3 | -62 ± 3
C=CCC1C=C1S(C)=O | C=CCC1C=C1[S+]([CH2-])O | 214 ± 3 | +125 ± 3
CCCN/C(N)=C/O | CCC[N-]/C([NH3+])=C/O | 227 ± 2 | +179 ± 3
C=CCN(COC)NCN | C=CCN(COC)[N-]C[NH3+] | 244 ± 3 | +241 ± 3
CBN(Br)C(=S)CCC | CBN(Br)/C(S)=C\CC | 249 ± 3 | +33 ± 3
CP(C)CSCS(C)(=O)=O | CP(C)CSC=S(C)(=O)O | 258 ± 3 | +189 ± 3
CP(C)CSCS(C)(=O)=O | C=S(=O)(O)CSCP(C)C | 273 ± 3 | +197 ± 3
C/N=C(\C=O)C(C)CF | CN/C(C=O)=C(/C)CF | 277 ± 3 | +7 ± 3
CCCSCC(C)=O | C=C(O)CSCCC | 294 ± 2 | +56 ± 2
CSCSCCC(C)=O | CSCSC/C=C(/C)O | 294 ± 3 | +28 ± 3
N/N=C1/CCC1O | NNC1=CCC1O | 344 ± 2 | +42 ± 2
O=C(O)C1C=C1 | OC(O)=C1C=C1 | 345 ± 1 | +172 ± 1